Computed reactions, easiest found (electronic energies, gas phase; reactants and products apart; closed-shell steps only; from a machine-learned potential)

Reactions of C[C@@H]1C[C@]1(N)C(=O)Cl
* C=CC/C(N)=C(\O)Cl, ΔE = 13.3 ± 0.6 kcal/mol, barrier 36.5 ± 0.6 kcal/mol
* CC1CC1=N.Cl.[C-]#[O+], ΔE = 39.6 ± 0.6 kcal/mol, barrier 48.7 ± 0.6 kcal/mol

* * *

Reactions of C/C(=N/O)OC1(F)CO1
* CC#[N+][O-].O=C(F)CO, ΔE = -5.9 ± 0.6 kcal/mol, barrier 37.1 ± 0.7 kcal/mol
* CC1=NOCC(O)(F)O1, ΔE = -36.2 ± 0.6 kcal/mol, barrier 43.6 ± 0.7 kcal/mol
* C=C(NO)OC1(F)CO1, ΔE = 12.7 ± 0.6 kcal/mol, barrier 67.2 ± 0.6 kcal/mol
* C=C=NO.OC1(F)CO1, ΔE = 32.5 ± 0.6 kcal/mol, barrier 74.2 ± 0.6 kcal/mol

* * *

Reactions of F[C@@H]1OC2=C[C@@H]1O2
* O=C1C=CC(F)O1, ΔE = -137.3 ± 2.1 kcal/mol, barrier 2.2 ± 2.1 kcal/mol
* C#COC(F)C=O, ΔE = -67.7 ± 2.1 kcal/mol, barrier 12.7 ± 2.1 kcal/mol

* * *

Reactions of NNC1=C(Cl)CCC1
* N/N=C1\CCCC1Cl, ΔE = -9.8 ± 0.6 kcal/mol, barrier 69.0 ± 0.6 kcal/mol
* N=[NH+][C-]1CCCC1Cl, ΔE = 11.6 ± 0.6 kcal/mol, barrier 75.8 ± 0.6 kcal/mol

* * *

Reactions of C=C1CCN(CCl)SC1O
* C=C(C=O)CCN(S)CCl, ΔE = 6.6 ± 0.7 kcal/mol, barrier 47.8 ± 0.7 kcal/mol
* CC1(C=O)CCN(CCl)S1, ΔE = -9.2 ± 0.7 kcal/mol, barrier 66.6 ± 0.7 kcal/mol
* C=C(CCNCCl)C(O)=S, ΔE = -4.9 ± 0.7 kcal/mol, barrier 68.9 ± 0.7 kcal/mol
* C[C@@]12CCN(CCl)S[C@@H]1O2, ΔE = 9.5 ± 0.7 kcal/mol, barrier 70.7 ± 0.7 kcal/mol

* * *

Reactions of C=C(C)C(=S)S.C[C@@H]1O[C@]1(F)Cl
* CC(C)=C(S)SC[C@@H]1O[C@]1(F)Cl, ΔE = -14.6 ± 0.8 kcal/mol, barrier 56.6 ± 2.2 kcal/mol

* * *

Reactions of C=C=C1N=NC1C
* C=C=C=CC.N#N, ΔE = -50.2 ± 0.5 kcal/mol, barrier 27.3 ± 2.1 kcal/mol
* C=C=C=N/N=C/C, ΔE = -1.6 ± 0.5 kcal/mol, barrier 35.1 ± 0.5 kcal/mol
* C=C/N=N\C#CC, ΔE = 4.7 ± 0.5 kcal/mol, barrier 58.0 ± 0.5 kcal/mol
* C=CC1=C(C)N=N1, ΔE = 2.3 ± 0.5 kcal/mol, barrier 79.2 ± 0.6 kcal/mol

* * *

Reactions of C=CN=C=C(F)C(C)=S
* CC1=C(F)C2=NC2CS1, ΔE = -0.4 ± 0.6 kcal/mol, barrier 29.9 ± 0.6 kcal/mol
* CC12SCC=NC1=C2F, ΔE = 18.1 ± 0.6 kcal/mol, barrier 36.0 ± 0.6 kcal/mol
* CC(=S)/C(F)=C1\CC=N1, ΔE = -4.7 ± 0.7 kcal/mol, barrier 37.7 ± 0.7 kcal/mol
* C=CS/C(C)=C(/F)C#N, ΔE = -23.2 ± 0.6 kcal/mol, barrier 44.2 ± 0.6 kcal/mol
* C=C/N=C/C(F)=C1\CS1, ΔE = -1.9 ± 0.6 kcal/mol, barrier 45.9 ± 0.7 kcal/mol
* C=CN=C=C(F)C(=C)S, ΔE = 6.8 ± 0.6 kcal/mol, barrier 61.1 ± 0.6 kcal/mol
* CC(=S)C#C/N=C\CF, ΔE = 5.7 ± 0.6 kcal/mol, barrier 81.2 ± 0.6 kcal/mol